[1,2] hydrogen shift, calculated (gas phase, electronic energies; closed-shell steps only; ±0.6 kcal/mol)

barrier, reaction energy in kcal/mol
- C[C@@]1(F)OC[C@@H]2CN21 → CC1(F)OCC2[CH-][NH+]21: 75, 56
- CNN(C#CO)CF → CN[N+](=C=C[O-])CF: 55, -6
- CS/C([O-])=N\CC#N → [CH2-][SH+]/C([O-])=N\CC#N: 84, 57
- CSC(N)/C(=N\S)N[SiH3] → CSC(N)/C(N[S-])=[NH+]/[SiH3]: 46, -1
- C[C@@H](BN)[C@@H](C)SS → CC(BN)C(C)[SH]=S: 46, 20
- C=CC(C=C)=NO → C=CC(C=C)=[NH+][O-]: 56, 7